[1,3] hydrogen shift: 13 computed examples (gas phase, no zero-point energy; closed-shell steps only; ±0.7 kcal/mol)

(reaction energy, barrier; kcal/mol)
C=C(C)CNC(=O)C(N)S>>C=C(C)CNC(=O)C([NH3+])[S-]  +12.7  27.3
O=C(S)CO/C=N/S>>OC(=S)CO/C=N/S  +3.6  33.3
COBC(O)=C=C=S>>COBC(=O)C=C=S  -9.3  40.2
COC/C(=N\O)NC(=O)O>>COC/C(N=C(O)O)=N\O  +15.4  55.0
CN(C)CNC(=O)C(N)CO>>CN(C)C/N=C(/O)C(N)CO  +19.3  56.5
NC(=O)CNC(=O)C(N)CO>>N/C(O)=C\NC(=O)C(N)CO  +24.1  63.4
N#CCCNC(=O)C(N)CCl>>N#CCCNC(=O)C([NH3+])[CH-]Cl  +57.2  65.4
CNC(=O)C(N)C(C)=O>>C=C(O)C(N)C(=O)NC  +13.4  71.9
CNC(=O)C(N)C1CC1>>CN/C(O)=C(\N)C1CC1  +25.1  72.4
CCC/C=C(\N)CC(C)O>>CCC/C=C(\[NH3+])[CH-]C(C)O  +58.1  75.2
CC(C)CNC(=O)CN>>CC(C)C[NH2+]/C([O-])=C/N  +45.0  76.8
CCN(CF)C(S)C=O>>CCN(CF)/C(S)=C/O  +1.2  77.0
CC#CC/[O+]=C(\O)CC(F)F>>CC#CC[OH+]/C(O)=C/C(F)F  +38.8  80.0